Lowest calculated barriers found (electronic energies, gas phase; reactants and products apart; machine-learned potential)

Start: C=C(CCO)SCF
1. C=C(C)SCF.C=O; reaction energy 18.7 ± 0.6 kcal/mol   barrier 42.2 ± 0.6 kcal/mol  (loss of formaldehyde)
2. CC1(SCF)CCO1; reaction energy 3.8 ± 0.6 kcal/mol   barrier 63.1 ± 0.6 kcal/mol
3. C=CC(=C)SCF.O; reaction energy 10.0 ± 0.6 kcal/mol   barrier 69.0 ± 0.6 kcal/mol  (loss of water)
4. FCSC1CCOC1; reaction energy -6.2 ± 0.6 kcal/mol   barrier 74.1 ± 0.6 kcal/mol
5. OCCC(=S)CCF; reaction energy -6.1 ± 0.6 kcal/mol   barrier 75.3 ± 2.1 kcal/mol  ([1,3] shift of a group)
6. C=C(F)CCO.C=S; reaction energy 22.7 ± 0.6 kcal/mol   barrier 76.2 ± 0.6 kcal/mol
7. C=C([CH-]CO)[SH+]CF; reaction energy 78.7 ± 0.6 kcal/mol   barrier 87.3 ± 0.6 kcal/mol  ([1,3] hydrogen shift)

Start: CB(C)CCS.O=C(Cl)OCF
1. CB(C)CCSC(=O)OCF.Cl; reaction energy -9.0 ± 0.8 kcal/mol   barrier 26.2 ± 0.9 kcal/mol
2. CB(C)CCSC(O)(Cl)OCF; reaction energy 0.4 ± 0.8 kcal/mol   barrier 44.1 ± 0.9 kcal/mol  (addition)
3. CB(C)C[C@H](S)[C@@](O)(Cl)OCF; reaction energy -8.7 ± 0.8 kcal/mol   barrier 83.9 ± 0.8 kcal/mol  (addition)

Start: C=C(C=O)/C(C)=C(/C)O
1. CC(=O)/C(C)=C(\C)C=O; reaction energy -4.5 ± 0.4 kcal/mol   barrier 28.8 ± 0.4 kcal/mol  ([1,5] hydrogen shift)
2. C=C(C(C)=O)/C(C)=C\O; reaction energy -2.0 ± 0.4 kcal/mol   barrier 53.2 ± 0.4 kcal/mol
3. C=C(CO)C(=C)C(C)=O; reaction energy 6.9 ± 0.4 kcal/mol   barrier 79.3 ± 2.0 kcal/mol

Start: NC(S)N1CCC1
1. NC([S-])[NH+]1CCC1; reaction energy 12.2 ± 0.5 kcal/mol   barrier 27.1 ± 0.5 kcal/mol  ([1,3] hydrogen shift)
2. [NH3+]C([S-])N1CCC1; reaction energy 19.0 ± 0.5 kcal/mol   barrier 31.8 ± 0.5 kcal/mol  ([1,3] hydrogen shift)
3. N.S=CN1CCC1; reaction energy -1.3 ± 0.5 kcal/mol   barrier 33.3 ± 0.5 kcal/mol  (loss of ammonia)
4. NC(=S)N1CCC1.[H][H]; reaction energy 5.0 ± 0.5 kcal/mol   barrier 65.5 ± 0.5 kcal/mol  (loss of hydrogen)
5. NCCC/N=C/S; reaction energy -12.3 ± 0.5 kcal/mol   barrier 76.1 ± 0.5 kcal/mol

Start: N[C@H]1CN(S)[C@H](F)O1
1. N=CCN(S)C(O)F; reaction energy 11.0 ± 0.6 kcal/mol   barrier 41.7 ± 0.6 kcal/mol
2. NC([O-])C/[N+](S)=C/F; reaction energy 67.4 ± 0.6 kcal/mol   barrier 71.5 ± 0.6 kcal/mol  (ring opening)
3. FC1OC=CN1S.N; reaction energy 22.5 ± 0.6 kcal/mol   barrier 74.8 ± 0.6 kcal/mol  (loss of ammonia)
4. NC(CF)O/C=N/S; reaction energy 13.5 ± 0.6 kcal/mol   barrier 91.9 ± 0.6 kcal/mol

Start: COC1=CC=C=NC(=O)O1
1. COC(=O)C1C=C1N=C=O; reaction energy -12.4 ± 0.7 kcal/mol   barrier 16.8 ± 0.7 kcal/mol  ([3,3] sigmatropic shift)
2. O=C1N=CC=CC2(CO2)O1; reaction energy -15.2 ± 0.7 kcal/mol   barrier 76.4 ± 0.8 kcal/mol
3. COC1(/C=C\C#N)O[C]O1; reaction energy 20.6 ± 0.7 kcal/mol   barrier 81.4 ± 2.1 kcal/mol  ([2,5] sigmatropic shift)